Lowest calculated barriers found (electronic energies, gas phase; reactants and products apart; from a machine-learned potential, ±0.7 kcal/mol)

Start: C=CC/C=C/Br.O=C(F)F
* OC(F)(F)C/C=C/C=C/Br, barrier 32 kcal/mol, energy change -20 kcal/mol
* C=C/C=C/C(Br)C(O)(F)F, barrier 38 kcal/mol, energy change -18 kcal/mol
* O=C(F)C(CF)C/C=C/Br, barrier 46 kcal/mol, energy change -20 kcal/mol
* C=CC[C@H](F)[C@H](Br)C(=O)F, barrier 47 kcal/mol, energy change -20 kcal/mol
* C=C/C=C\C(Br)OC(F)F, barrier 50 kcal/mol, energy change -5 kcal/mol
* FC(F)OC/C=C/C=C/Br, barrier 50 kcal/mol, energy change -5 kcal/mol
* FC1(F)C[C@H]2C[C@@H](O1)[C@H]2Br, barrier 56 kcal/mol, energy change -20 kcal/mol

Start: CCC1(NC)OCN1C=O
* C=NC=O.CCC(=O)NC, barrier 26 kcal/mol, energy change -3 kcal/mol
* C=O.CC/C(=N\C=O)NC, barrier 31 kcal/mol, energy change +4 kcal/mol

Start: CC(C)C(O)(P)C(=O)NCN
* C=N.CC(C)C(O)(P)C(=N)O, barrier 42 kcal/mol, energy change +35 kcal/mol
* CC(C)C(O)(P)/C(O)=N/CN, barrier 43 kcal/mol, energy change +10 kcal/mol
* CC(C)C(O)(P)C(=N)OCN, barrier 54 kcal/mol, energy change +17 kcal/mol
* CC(C)C(=O)C(=O)NCN.P, barrier 77 kcal/mol, energy change +10 kcal/mol
* CCC.NCNC(=O)C(=O)P, barrier 87 kcal/mol, energy change +13 kcal/mol
* CC(C)C(O)P.NCN=C=O, barrier 88 kcal/mol, energy change +22 kcal/mol
* CC(C)C(=O)P.NCNC=O, barrier 96 kcal/mol, energy change +16 kcal/mol

Start: C=C(/N=C/C)[C@H]1N[C@]1(C)O
* C=C(/N=C/C)C(N)C(C)=O, barrier 41 kcal/mol, energy change -20 kcal/mol
* C=C(CNC(C)=O)/N=C/C, barrier 44 kcal/mol, energy change -32 kcal/mol
* C=C(O)N/C=C(C)\N=C\C, barrier 55 kcal/mol, energy change -14 kcal/mol
* C=C(/N=C/C)C1N=C1C.O, barrier 64 kcal/mol, energy change +18 kcal/mol
* C=C=NCC.CC1(O)C=N1, barrier 69 kcal/mol, energy change +44 kcal/mol
* C.C=C(/N=C/C)C1NC1=O, barrier 93 kcal/mol, energy change +16 kcal/mol